Easiest reactions found, calculated (gas phase, no zero-point energy; products apart)

# CC1=CON(/C=C/O)C(C)C1

| product | barrier (kcal/mol) | reaction energy (kcal/mol) | kind |
|---|---|---|---|
| C[C@H]1C[C@](C)(C=O)[C@H](O)C=N1 | 16.3 ± 0.8 | -52.3 ± 0.8 | [3,3] sigmatropic shift |
| C/C1=C/O[C@H](O)/C=N\[C@@H](C)C1 | 22.2 ± 0.8 | -31.2 ± 0.8 | [1,3] shift of a group |
| C/C=C/C(C)=C\O/N=C/CO | 60.0 ± 0.8 | 3.9 ± 0.8 |  |

# C#COC1=C(N)C1

| product | barrier (kcal/mol) | reaction energy (kcal/mol) | kind |
|---|---|---|---|
| C=C=O.NC1=C=C1 | 41.4 ± 0.5 | -14.0 ± 0.5 | loss of ketene |
| C=[C-]/[O+]=C1/CC1=N | 41.7 ± 0.5 | 27.4 ± 2.1 | [1,6] hydrogen shift |
| C=C=C=N.C=C=O | 51.9 ± 0.5 | -36.3 ± 0.5 | loss of ketene |
| C=C1O[C]C=C1N | 55.6 ± 0.5 | -52.1 ± 0.5 | [1,5] shift of a group |